Isomers, calculated energies in kJ/mol (gas phase, electronic energies; best shapes found; from a machine-learned potential)

N#CC1=[S+][BH2-]C(C#N)O1  0
B/N=C1\C(=S)OC1C#N  23 ± 3
BN=C=COC(=S)C#N  78 ± 3
BC(C#N)OC(=S)C#N  87 ± 3
N#CC1BN=C=C(S)O1  160 ± 3

CC1CCC1=O  0
C=C/C(O)=C/C  24 ± 1
C=C(O)/C=C\C  30 ± 1
C[C@@H]1C(=O)[C@H]1C  87 ± 1
CCC1CC1=O  92 ± 1
C[C@H]1[C@@H]2C[C@]12O  166 ± 1
C/C=C/C[C]O  228 ± 1